Computed reactions, easiest found (electronic energies, gas phase; reactants and products apart; machine-learned potential, ±0.5 kcal/mol)

# CS.NCCC=O

| product | barrier (kcal/mol) | reaction energy (kcal/mol) |
|---|---|---|
| CSC(O)CCN | 36.8 | -12.8 |
| CCN.CSC=O | 64.9 | -6.3 |
| NCCC(O)CS | 80.6 | -17.1 |